[1,3] hydrogen shift, calculated (gas phase, no zero-point energy; closed-shell steps only; ±3 kJ/mol)

barrier, reaction energy in kJ/mol
- CP(C)CC(=N)OCCC#N → CP(C)/C=C(\N)OCCC#N: 284, 48
- N#CCCOC(=N)CC(N)=O → N#CCCOC(=N)/C=C(/N)O: 279, 40
- CCCNC(C)C(C)=O → CCCN/C(C)=C(\C)O: 308, 49
- O=C1NCC(O)NO1 → OC1=NCC(O)NO1: 207, 55
- N=C(CN)OCCN → N/C=C(/N)OCCN: 369, 52
- CC/N=C/C(N)(COC)OC → CC/N=[C-]/C([NH3+])(COC)OC: 286, 279